Easiest reactions found, calculated (electronic energies, gas phase; reactants and products apart; from a machine-learned potential)

reaction, reaction energy, barrier (kJ/mol)
C/C(C=N)=N/S.CCN(O)CN>>CCN(O)CNC(N)/C(C)=N\S,-63 ± 4,192 ± 4
CC/C=C1\CC=CC1=S>>C/C=C/C1=C(S)C=CC1,17 ± 3,225 ± 3
CC/C=C1\CC=CC1=S>>CC[C@@H]1[C@H]2C=CC(=S)[C@H]21,41 ± 3,271 ± 9
CNC=C(O)O.C[C@@H]1S[C@@]1(N)O>>CN[C@@H](S[C@@H](C)C(=N)O)C(O)O,-124 ± 4,117 ± 4
CC1NC=NC(=O)N1C>>CC1N=CN=C([O-])[NH+]1C,79 ± 3,224 ± 3
CC1NC=NC(=O)N1C>>C=NC(C)NCN=C=O,97 ± 3,262 ± 3
CC1NC=NC(=O)N1C>>C/C=N/C=N\C(O)=N\C,127 ± 3,270 ± 3
CC1NC=NC(=O)N1C>>C\C=N/C=N\C(O)=N\C,137 ± 3,277 ± 3
CC1NC=NC(=O)N1C>>C.Cn1cncnc1=O,15 ± 3,351 ± 3